Calculated reaction energies (electronic energies, gas phase; products apart; closed-shell steps only; ±0.6 kcal/mol)

Start: C/C=C/C([SiH3])CC
* C=C.CC/C=C/[SiH3], energy change 25.4 kcal/mol
* C=C.CC/C=C\[SiH3], energy change 26.9 kcal/mol
* CC[C@H]1C[C@H](C)[SiH2]1, energy change -2.7 kcal/mol
* C[C@H]1CC[C@@H]([SiH3])C1, energy change -13.9 kcal/mol
* CC[C@H]1CC[C@H]1[SiH3], energy change 5.4 kcal/mol
* C[C@H]1CC[C@H]([SiH3])C1, energy change -13.7 kcal/mol
Start: C=NC(CS)N(N)CC
* CCN(N)C1CSCN1, energy change -14.2 kcal/mol
* C=S.CCN(N)/C=N/C, energy change 17.0 kcal/mol
* CCN1NCNC1CS, energy change -9.5 kcal/mol
* C=N/C(CS)=N\CC.N, energy change -14.3 kcal/mol
* C=NC(CS)/N=C/C.N, energy change -12.8 kcal/mol
Start: CCO[C@H]1CN[C@H]1N
* CCOC(C=N)CN, energy change -8.2 kcal/mol
* CCOC1C=NC1.N, energy change 17.7 kcal/mol
* C=C.N[C@@H]1NC[C@@H]1O, energy change 17.6 kcal/mol
Start: CC[C@H]1C[C@@H](P)[C@H]1C
* CCC(CC)CC=P, energy change -2.8 kcal/mol
* CC[C@@H](C)[C@H](C)C=P, energy change -3.6 kcal/mol
Start: C/C(S)=C(SC#N)\C(F)=C\O
* C[C@]1(S)C(SC#N)=C(F)[C@@H]1O, energy change 11.1 kcal/mol
* CC(S)=C=C(F)C(O)N=C=S, energy change 12.4 kcal/mol
* CC(=S)C(SC#N)/C(F)=C/O, energy change 2.9 kcal/mol
* C=C(S)C(=C=CO)SC#N.F, energy change 28.7 kcal/mol
Start: C[C@H](CF)CC1=C[C@H]1C
* C=C(C)CC1=CC1C.F, energy change 11.7 kcal/mol
* C.CC(C=C1C=C1)CF, energy change 26.7 kcal/mol